Calculated reactions, lowest barriers found (gas phase, no zero-point energy; products apart)

**OON(CS)COBr**

| product | barrier (kcal/mol) | reaction energy (kcal/mol) |
|---|---|---|
| O.[O-]/[N+](=C/S)COBr | 20.2 ± 2.1 | -37.5 ± 0.6 |

**CN(C)CCCC(=O)N=[N+]=[N-]**

| product | barrier (kcal/mol) | reaction energy (kcal/mol) |
|---|---|---|
| CN(C)CCCc1nnno1 | 18.7 ± 0.8 | +12.6 ± 0.8 |
| CN(C)CCCN=C=O.N#N | 28.5 ± 0.8 | -54.1 ± 0.8 |
| C[N+]1(C)CCCC([O-])=N1.N#N | 33.8 ± 0.8 | -20.3 ± 0.8 |
| CN(C)C[C@@H]1C[C@]1(O)N=[N+]=[N-] | 93.0 ± 2.1 | +31.1 ± 0.8 |